[1,4] shift of a group, calculated reaction energy and barrier (electronic energies, gas phase; closed-shell steps only)

reaction energy, barrier in kcal/mol
C=C1NNCN1SCN → NCCC1=[N+]([S-])CNN1: -8 ± 1, 41 ± 1
COCC1C[O+]1COC → COC[O+](C)CC1CO1: 2 ± 1, 13 ± 1
BC1=NNS1 → N=NC1=[S+][BH2-]1: 0 ± 1, 24 ± 2
C/C=C(/C)SSCl → CC(=S=S)C(C)Cl: 3 ± 1, 47 ± 2